Computed activation energies (electronic energies, gas phase; relative to separate molecules; closed-shell steps only)

C[C@H]1C[C:1](C)=C[NH:2][C@H:3]1[CH3:4] → C[C@@H](C[C@H:1](C)C=[NH:2])[CH:3]=[CH2:4] (rearrangement): broken N2–C3, C4–H5; formed C1–H5; activation energy 283 ± 3 kJ/mol

CC1=C[NH:1][C@@H:2]([CH3:3])[C@@H](C)C1 → CC1=C[N:1]=[CH:2]C(C)C1.[CH4:3] (loss of methane): broken N1–H4, C2–C3; formed C3–H4; activation energy 354 ± 9 kJ/mol

CC1=C[NH:1][C@@H:2](C)[C@@H:3](C)C1 → C/C(=C/[N:1]=[CH:2]/C)C[CH2:3]C (rearrangement): broken N1–H4, C2–C3; formed C3–H4; activation energy 436 ± 3 kJ/mol

---

C[BH:1][B-:2]1(C)[NH2+]C1N[CH3:3] → C[BH:1][CH2:3]NC1[NH2+][BH-:2]1C (rearrangement): broken B1–B2, C3–H4; formed B1–C3, B2–H4; activation energy 157 ± 2 kJ/mol

---

CC(C=[CH2:4])=[CH2:3].SCC[CH:1]=[CH2:2] → CC1=C[CH2:4][CH2:2][CH:1](CCS)[CH2:3]1 ([4+2] cycloaddition): formed C1–C3, C2–C4; activation energy 101 ± 3 kJ/mol

C=CCC[SH:1].CC(C=[CH2:3])=[CH2:2] → C=CCC[S:1][CH2:3]C=C(C)[CH3:2] (addition): broken S1–H4; formed S1–C3, H4–C2; activation energy 145 ± 3 kJ/mol